Computed reactions, easiest found (gas phase, electronic energies; relative to separate molecules; ±0.8 kcal/mol)

B/N=C(\Cl)CC.N#CB1CO1

| product | reaction energy (kcal/mol) | barrier (kcal/mol) |
|---|---|---|
| CC/C(Cl)=N/BC(=N)B1CO1 | -7.5 | 39.6 |